[R]CC(=O)C(O)C(C)=O: computed barriers against R (gas phase, no zero-point energy; products apart; closed-shell steps only; lowest routes found; machine-learned potential)

R = 2-thienyl: CC(=O)C(O)C(=O)Cc1cccs1 → CC(=O)C=O.O=CCc1cccs1

| R | barrier (kcal/mol) | reaction energy (kcal/mol) |
|---|---|---|
| H | 105.3 ± 0.3 | 25.8 ± 0.3 |
| methoxy | 105.6 ± 0.4 | 24.9 ± 0.4 |
| amino | 105.7 ± 0.7 | 25.3 ± 0.6 |
| mercapto | 106.0 ± 0.6 | 26.4 ± 0.6 |
| 2-thienyl | 106.2 ± 0.9 | 27.2 ± 0.9 |
| 2-oxopropyl | 106.5 ± 0.5 | 27.9 ± 0.5 |